Isomers by computed energy, kJ/mol (gas phase, electronic energies; best shapes found; ±3 kJ/mol)

N[C@@H]1NCN[C@@]1(N)/C=N/O < N=CNCN/C(N)=C/NO < N=C(/C=N/O)C(N)NCN ≈ N=CNC(N)/C(N)=C\NO < C=NC(N)C(N)(N)/C=N/O < N/C=N\CN/C(N)=C\NO < N=CC(N)(/C=N/O)NCN
0, 30, 34, 34, 47, 50, 51

---

C[C@@H]1O[SiH2]OC[C@@]1(C)Cl < C=C([SiH2]O)C(C)(Cl)CO < C[C@@](Cl)(CO)[C@]1(C)O[SiH2]1
0, 147, 264

---

O[C@@H]1[C@@]23CC=C[C@@]12S[C@H](Cl)C3 < O=C/C1=C\CC/C=C/C(Cl)S1 < O[C@@H]1C2=C[C@@H](Cl)SC1=CCC2 < O[C@H]1C(=S)[C@@H]2CC[C@]12/C=C/Cl
0, 84, 87, 134

---

C/N=C\CO[Si](C)(C)C < C[Si](C)(C)C/N=C\CO < C[Si](C)(C)CN[C]CO
0, 106, 222